Easiest reactions found, calculated (gas phase, no zero-point energy; relative to separate molecules; machine-learned potential)

From C1=NS1.C=N/N=C(/C)S

| product | reaction energy (kJ/mol) | barrier (kJ/mol) | kind |
|---|---|---|---|
| C/C(S)=N/[N-]CC1N=[S+]1 | 17 ± 9 | 78 ± 3 | addition |
| C=NN(C(C)=S)C1NS1 | -104 ± 3 | 131 ± 3 | addition |